Easiest reactions found, calculated (electronic energies, gas phase; relative to the pair in contact; products in contact; ±0.7 kcal/mol)

reactant: CS/C=C\C#N.O=N[O-]
product: CON=O.N#C/C=C\[S-]
reaction energy: 7.6 kcal/mol
barrier: 28.4 kcal/mol